Computed activation energies (gas phase, no zero-point energy; closed-shell steps only; ±0.6 kcal/mol)

CC[C:1](C(C)=O)([NH2:2])[NH:3]C>>CC/[C:1](C(C)=O)=[N:3]/C.[NH3:2]
broken C1–N2, N3–H4; formed N2–H4
barrier 55.6 kcal/mol

CCC(N)([NH:1]C)[C:2](C)=[O:3]>>CC[C@@]1(N)[N:1](C)[C@@:2]1(C)[OH:3]
broken N1–H4; formed N1–C2, O3–H4
barrier 55.9 kcal/mol

CC[C:1](C(C)=O)([NH2:2])[NH:3]C>>CC[C:1](C(C)=O)=[NH:2].C[NH2:3]
broken C1–N3, N2–H4; formed N3–H4
barrier 57.6 kcal/mol

CCC(NC)([NH2:1])[C:2](C)=[O:3]>>CC[C@]1(NC)[NH:1][C@:2]1(C)[OH:3]
broken N1–H4; formed N1–C2, O3–H4
barrier 67.8 kcal/mol

CN[C:2](C(C)=O)([CH2:1]C)[NH2:3]>>CN[C:2](C(C)=O)=[NH:3].C[CH3:1]
broken C1–C2, N3–H4; formed C1–H4
barrier 91.2 kcal/mol